Easiest computed reactions found for COC(=O)[SiH2]Cl, by partner (gas phase, no zero-point energy; reactants and products apart; machine-learned potential)

| partner | products | barrier (kcal/mol) | reaction energy (kcal/mol) |
|---|---|---|---|
| nitrone | COC(=O)[SiH](Cl)ON(C)C | 6 ± 1 | -55 ± 1 |
| hydrogen bromide | COC(O)(Br)[SiH2]Cl | 13 ± 1 | +2 ± 1 |
| ozone | COC(=O)OOO[SiH2]Cl | 16 ± 2 | -77 ± 1 |
| vinyl alcohol | C=CO[SiH2]Cl.CO.[C-]#[O+] | 19 ± 1 | -14 ± 1 |
| cyclopentadiene | COC(=O)[Si@@H](Cl)[C@@H]1C=CCC1 | 24 ± 1 | -29 ± 1 |
| 1-methoxybutadiene | COC/C=C\C[SiH](Cl)C(=O)OC | 26 ± 1 | -26 ± 1 |
| boron trifluoride | COC(=O)[SiH2]F.FB(F)Cl | 27 ± 1 | +7 ± 1 |
| 1,3-butadiene | C/C=C\C[SiH](Cl)C(=O)OC | 29 ± 1 | -34 ± 1 |
| furan | COC(=O)[Si@@H](Cl)[C@@H]1C=CCO1 | 32 ± 1 | -9 ± 1 |
| pyrrole | COC(=O)[Si@@H](Cl)[C@@H]1C=CCN1 | 33 ± 1 | -2 ± 1 |
| ammonia | COC(N)(O)[SiH2]Cl | 42 ± 1 | +4 ± 1 |